Substitution at carbon, calculated (gas phase, no zero-point energy; relative to the pair in contact; closed-shell steps only; from a machine-learned potential, ±3 kJ/mol)

barrier in kJ/mol
CSCOP(=O)(O)O.[Br-] → CBr.O=P(O)(O)OC[S-]: 182
COP(=O)(O)O.[Cl-] → CCl.O=P([O-])(O)O: 57
O=P(O)(O)OCC(F)F.[Cl-] → O=P(O)(O)OCC(F)Cl.[F-]: 218
O=P(O)(O)OCCCO.[Br-] → O=P([O-])(O)O.OCCCBr: 93
O=P(O)(O)OCC(F)F.[Cl-] → FC(F)CCl.O=P([O-])(O)O: 287
COP(=O)(O)O.[Br-] → CBr.O=P([O-])(O)O: 258